Isomers by computed energy, kJ/mol (gas phase, electronic energies; best shapes found; ±3 kJ/mol)

FC1(OCBr)CCNC1 < F[C@@H]1CNC[C@@H]1OCBr < C=NCC(C)(F)OCBr < FC1(OCBr)[CH-]C[NH2+]C1
0, 37, 43, 253

---

C#COC1=NCC(C)O1 ≈ C#COC(=O)N1CCC1 < C#COC(=O)N1CC1C < C#CO/C(O)=N/CC=C
0, 0, 29, 56

---

CSC1=C(F)C1=S < C=[S+]C1=C([S-])C1F ≈ CSSC1=C=C1F < CSC1=C(F)[C]S1
0, 122, 122, 141

---

C[C@@H]1C[Si@H]2COC[C@@H]1O2 < C[C@@H]1C[Si@@H]2CO[C@H]1CO2 ≈ C[C@H]1C=COC[Si@@H](O)C1 < C=C[C@@H]1COC[Si@H](C)O1
0, 4, 4, 43

---

CNCN(N)C(=O)P < CNCO/C(P)=N/N < CNCOC1=NN[PH3]1
0, 58, 211

---

CC[C@@H]1C[C@@H]2O[C@@H]2C1=O < CCC1C=COC=C1O < CCC1=C(O)[C@@H]2O[C@@H]2C1 < CCC/C=C\OC=C=O
0, 7, 45, 127